Hydrogen transfer between molecules: 10 computed examples (electronic energies, gas phase; relative to separate molecules; products in contact; closed-shell steps only; from a machine-learned potential)

(reaction energy, barrier; kcal/mol)
Br.COc1ccc(CC=N)cc1 → COc1ccc(CC=[NH2+])cc1.[Br-]: -8.1 ± 0.8, -6.7 ± 0.8
Br.CC(=N)c1ccc(C#N)cc1 → CC(=[NH2+])c1ccc(C#N)cc1.[Br-]: -8.4 ± 0.8, -6.4 ± 0.8
Br.N=CCS → [Br-].[NH2+]=CCS: -10.7 ± 0.3, -4.5 ± 0.4
Br.CC(=N)S(C)=O → CC(=N)[S+](C)O.[Br-]: -1.8 ± 0.5, -1.4 ± 0.5
O=C1C=NOC1.O=NC1=C=[S+]N=C1[O-] → O=NC1=C[S+]=NC1=O.[O-]c1cnoc1: -48.0 ± 2.2, -0.2 ± 2.2
CC(C=O)NS.O=NC#CO → CC(C=O)N[S-].O=[NH+]C#CO: 3.3 ± 2.1, 19.4 ± 2.2
N=CCCCO.O=[O+][O-] → [NH+]#CCCCO.[O-]OO: 14.5 ± 2.1, 21.4 ± 2.1
CC(=N)OC(C)=O.c1c[nH]cn1 → CC(=[NH2+])OC(C)=O.c1c[n-]cn1: 22.1 ± 0.9, 25.8 ± 0.9
N=CCO.c1ccncc1 → [NH-]/C=C\O.c1cc[nH+]cc1: 54.8 ± 2.1, 55.2 ± 2.2
N=CCC1CC1.c1c[nH]cn1 → C1=NC=[NH+]C1.[NH-]/C=C/C1CC1: 61.2 ± 2.1, 61.3 ± 2.3